Isomers, calculated energies in kcal/mol (gas phase, electronic energies; best shapes found; ±0.6 kcal/mol)

| isomer | energy |
|---|---|
| COC(=O)C(C)CN | 0 |
| CO/C(O)=C(\C)CN | 24 |
| CO[C@@]1(O)NC[C@H]1C | 28 |

---

| isomer | energy |
|---|---|
| C/C=C/C(C)CN | 0 |
| C=CCC(C)CN | 4 |
| CC(CN)C1CC1 | 8 |

---

| isomer | energy |
|---|---|
| CC1(F)C=C(O)OC[SiH2]1 | 0 |
| CC(F)(C=C=O)[SiH2]CO | 13 |
| CC(=C=C(O)F)[SiH2]CO | 31 |
| CC(F)(C#CO)[SiH2]CO | 43 |
| C[C@@]1(F)[SiH2]CO[C@H]1[C]O | 55 |

---

| isomer | energy |
|---|---|
| BC1=CCCC1(O)N=C | 0 |
| B/C=C1/OC1(CC)N=C | 25 |
| BC#CC(O)(CC)N=C | 26 |